Loss of methylamine, calculated (electronic energies, gas phase; products apart; closed-shell steps only)

barrier, reaction energy in kJ/mol
C=C=C(C)C(O)CN | C=C=C(C)C=O.CN | 409 ± 2 | 55 ± 2
C=NSNC(O)NC | C=NSNC=O.CN | 181 ± 2 | 58 ± 2
NCC(O)(Cl)CF | CN.O=C(Cl)CF | 404 ± 2 | 77 ± 2
C=NSNC(O)NC | C=NS/N=C/O.CN | 185 ± 2 | 65 ± 2
CNC/C(=C\O)C1=CC1 | C=C(C=O)C1=CC1.CN | 113 ± 3 | 70 ± 3
CO[C@@H]([SiH3])[SiH2][C@H](O)CN | CN.COC([SiH3])[SiH2]C=O | 405 ± 3 | 101 ± 3
CNOCC(C)SNF | CC(C=O)SNF.CN | 324 ± 9 | -96 ± 3
CNC(C)(C)C(C)(F)F | C=C(C)C(C)(F)F.CN | 305 ± 3 | 88 ± 3
CNC(=N)F | CN.N#CF | 295 ± 2 | 180 ± 1